Reactions found by calculation (gas phase, electronic energies; relative to separate molecules; closed-shell steps only; machine-learned potential)

CC(C#N)/C(F)=C/[C:3](O)=[CH:2]\[CH3:1] → CC(C#N)/C(F)=C/[C:3]1(O)[CH2:1][CH2:2]1 (rearrangement): broken C1–H4; formed C1–C3, C2–H4; activation energy 322 ± 9 kJ/mol; ΔE +56 ± 3 kJ/mol

C/C=C(O)\[CH:1]=[C:2](/F)C(C#N)[CH3:3] → C/C=C(/O)[C@H:1]1[C@H:2](F)[C@H](C#N)[CH2:3]1 (rearrangement): broken C3–H4; formed C1–C3, C2–H4; activation energy 346 ± 9 kJ/mol; ΔE +18 ± 3 kJ/mol

* * *

CC1(C[NH2:1])NS1.CC1C[C:2](=N)[S:3]1 → C[C@@H](C[C:2](=N)[NH:1]C[C@]1(C)NS1)[SH:3] (two become one): broken N1–H4, C2–S3; formed N1–C2, H4–S3; activation energy 148 ± 4 kJ/mol; ΔE -83 ± 4 kJ/mol

CC1(C[NH2:1])NS1.CC1C[C:2](=N)[S:3]1 → C[C@@H](C[C:2](=N)[NH:1]C[C@@]1(C)NS1)[SH:3] (two become one): broken N1–H4, C2–S3; formed N1–C2, H4–S3; activation energy 168 ± 4 kJ/mol; ΔE -86 ± 4 kJ/mol